Computed reactions, easiest found (gas phase, electronic energies; products apart; ±3 kJ/mol)

reactant: OC1CCC=C=C1CCl
product: C=CC#CCCl.C=CO
reaction energy: +70 kJ/mol
barrier: 196 kJ/mol

reactant: OC1CCC=C=C1CCl
product: ClCC1=C=CCC=C1.O
reaction energy: +55 kJ/mol
barrier: 292 kJ/mol

reactant: OC1CCC=C=C1CCl
product: CCC=C=C(C=O)CCl
reaction energy: -87 kJ/mol
barrier: 348 kJ/mol